Calculated barriers (electronic energies, gas phase; closed-shell steps only)

reactant: CP(C)C[C@@H:1](C(=O)O)[C@H:2]1C[O:3]1
product: CP(C)C/[C:1](C(=O)O)=[CH:2]\C[OH:3]
bonds: broken C1–H4, C2–O3; formed O3–H4
barrier: 2.61 ± 0.03 eV

reactant: CP(C)C[C@H](C(=O)O)[C@@H:1]1[CH2:2][O:3]1
product: CP(C)CC(C(=O)O)[CH2:1][CH:2]=[O:3]
bonds: broken C1–O3, C2–H4; formed C1–H4
barrier: 2.66 ± 0.09 eV

reactant: CP(C)C[C@@H](C(=O)O)[C@H:1]1[CH2:2][O:3]1
product: CP(C)CC(C(=O)O)[C:1]([CH3:2])=[O:3]
bonds: broken C1–H4, C2–O3; formed C2–H4
barrier: 2.82 ± 0.09 eV

reactant: CP(C)C[C@@H](C(=O)O)[C@H]1[CH2:1][O:2]1
product: CP(C)C[C@@H](C(=O)O)[C@H]1[CH-:1][OH+:2]1
bonds: broken C1–H3; formed O2–H3
barrier: 3.13 ± 0.03 eV

reactant: CP(C)C[C@@H:1]([C@@H]1CO1)[C:2](=O)[OH:3]
product: CP(C)C[CH2:1]C1CO1.O=[C:2]=[O:3]
bonds: broken C1–C2, O3–H4; formed C1–H4
barrier: 3.43 ± 0.03 eV

reactant: CP(C)C[C@H:1]([C@H]1CO1)[C:2](=O)[OH:3]
product: CP(C)C[C:1](C1CO1)=[C:2]=O.[OH2:3]
bonds: broken C1–H4, C2–O3; formed O3–H4
barrier: 3.50 ± 0.03 eV